Isomers by computed energy, kJ/mol (gas phase, no zero-point energy; best shapes found; from a machine-learned potential, ±1.8 kJ/mol)

isomer,energy
CC(=P)C(C)CCN,0
C/C(P)=C(/C)CCN,2
C[C@@H](P)[C@@]1(C)CCN1,32

---

isomer,energy
NCCNC=S,0
SC1NCCN1,41
C1CNSCN1,54
NCC/N=C/S,55